Loss of ketene, calculated barrier and reaction energy (gas phase, electronic energies; products apart; closed-shell steps only)

barrier, reaction energy in kcal/mol
C#CO/C=C/C(=O)Cl | C#CC(=O)Cl.C=C=O | 50.4 ± 0.6 | 3.8 ± 0.6
C=C(O)[C@H](C)O[C@@H](C)[C@@H](C)O | C=C=O.CCO[C@@H](C)[C@@H](C)O | 107.0 ± 0.5 | 18.4 ± 0.5
C=C(O)C(C)(C#CC)[SiH2]C | C=C=O.CC#CC(C)[SiH2]C | 88.8 ± 0.7 | 17.2 ± 0.7
CC(=O)CCC(C)C | C=C=O.CCC(C)C | 89.7 ± 0.3 | 28.1 ± 0.3
C=C1OCSCS1 | C=C=O.[CH2-][S+]1CS1 | 55.6 ± 0.5 | 49.8 ± 0.5
CC(=O)NP(C)C | C=C=O.CP(C)N | 78.3 ± 0.5 | 40.0 ± 0.5
C=C(C)C(C)(C=O)C(=C)O | C=C=O.CC(C)=C(C)C=O | 41.5 ± 0.4 | 10.8 ± 0.4
C=C(O)C(C)(C#CC)[SiH2]C | C=C=O.CC=C=C(C)[SiH2]C | 48.9 ± 0.7 | 15.2 ± 0.7